Calculated reactions (gas phase, no zero-point energy; relative to separate molecules; closed-shell steps only)

Reactions of O=C(O)[SiH2]Cl
* O[SiH2]Cl.[C-]#[O+], Ea = 30.9 ± 0.4 kcal/mol  (loss of carbon monoxide)
* OC(O)=[SiH]Cl, Ea = 61.2 ± 0.4 kcal/mol  ([1,3] hydrogen shift)

* * *

Reactions of C=CC(C)(Br)C(C)C
* Br.C=CC(=C)C(C)C, Ea = 43.2 ± 0.6 kcal/mol  (loss of hydrogen bromide)
* C=CC(C)(C)C(C)Br, Ea = 59.1 ± 0.6 kcal/mol
* C/C=C(/C)Br.C=CC, Ea = 62.4 ± 0.6 kcal/mol  (loss of propene)

* * *

Reactions of C=CCC(C)CSCO
* C=CCC(C)CS.C=O, Ea = 52.2 ± 0.6 kcal/mol  (loss of formaldehyde)
* C/C=C/SCO.C=CC, Ea = 57.9 ± 0.6 kcal/mol  (loss of propene)
* C=CC.C=CCSCO, Ea = 63.6 ± 0.6 kcal/mol  (loss of propene)
* C=CCC(C)C=S.CO, Ea = 69.0 ± 0.7 kcal/mol  (loss of methanol)
* C=CCC(C)C[S+]([CH2-])O, Ea = 79.4 ± 0.7 kcal/mol  ([1,2] shift of a group)
* C[C@@H]1C[C@H](CSCO)C1, Ea = 101.6 ± 0.6 kcal/mol
* C[C@H]1CCC[C@H]1SCO, Ea = 102.6 ± 0.6 kcal/mol
* OCSCC1CCCC1, Ea = 108.0 ± 0.6 kcal/mol

* * *

Reactions of C=C(O)C(C)/C(S)=N/C
* C/N=C1\S[C@](C)(O)[C@H]1C, Ea = 40.0 ± 0.6 kcal/mol
* C/N=C(\S)C(C)C(C)=O, Ea = 61.9 ± 0.6 kcal/mol  ([1,3] hydrogen shift)
* C=C(O)CC.CN=C=S, Ea = 76.5 ± 0.6 kcal/mol
* C=C=C(C)/C(S)=N/C.O, Ea = 83.9 ± 0.6 kcal/mol  (loss of water)
* C=C=O.CC/C(S)=N/C, Ea = 93.0 ± 0.6 kcal/mol  (loss of ketene)

* * *

Reactions of C=NNCC.O=N/C(S)=C/F
* CCNN1CON=C(S)C1F, Ea = 17.9 ± 0.8 kcal/mol  ([4+2] cycloaddition)
* CCNN(C)C(F)C(=S)N=O, Ea = 27.2 ± 0.8 kcal/mol  (addition)
* C=NN[C@H](C)[C@H](F)/C(S)=N\O, Ea = 32.3 ± 0.8 kcal/mol  (addition)

* * *

Reactions of CC1=NNC=C=C1C(N)O
* C#C/C(=C(/C)N=N)C(N)O, Ea = 44.6 ± 0.7 kcal/mol  (ring opening)
* CC1=NNC=C=C1C=O.N, Ea = 47.5 ± 0.7 kcal/mol  (loss of ammonia)
* CC1=NNC=C=C1C=N.O, Ea = 57.4 ± 0.7 kcal/mol  (loss of water)
* CC1=[NH+][N-]C=C=C1C(N)O, Ea = 67.8 ± 0.7 kcal/mol  ([1,2] hydrogen shift)

* * *

Reactions of C=CCC#CO.CON[SiH2]C
* C=CC[C@H]([C]O)[Si@@H](C)NOC, Ea = 34.3 ± 0.8 kcal/mol  (addition)
* CON([SiH2]C)C(C)CC#CO, Ea = 52.8 ± 0.8 kcal/mol  (addition)
* CON(CCCC#CO)[SiH2]C, Ea = 55.5 ± 0.8 kcal/mol  (addition)

* * *

Reactions of C#CCC(S)CO
* C=C=C.OCC=S, Ea = 44.7 ± 0.5 kcal/mol
* C=C1CC(S)CO1, Ea = 61.4 ± 0.5 kcal/mol
* SC1CC=COC1, Ea = 81.1 ± 0.5 kcal/mol
* C#CC.OCC=S, Ea = 82.3 ± 0.5 kcal/mol
* C#CCC=S.CO, Ea = 82.9 ± 0.5 kcal/mol  (loss of methanol)

* * *

Reactions of CC#C[C@H](C)[C@@H](O)CN
* CC=C=CC.NCC=O, Ea = 49.2 ± 0.6 kcal/mol
* CC=C=CC.N/C=C\O, Ea = 61.5 ± 0.6 kcal/mol
* CC#C/C(C)=C\CN.O, Ea = 69.2 ± 0.6 kcal/mol  (loss of water)
* CC=C=C(C)C(O)CN, Ea = 73.9 ± 2.1 kcal/mol  ([1,3] shift of a group)
* CC(C)=C=CC(O)CN, Ea = 82.3 ± 2.1 kcal/mol  ([1,3] shift of a group)
* CC#CCC.NCC=O, Ea = 92.4 ± 0.6 kcal/mol
* CC#CC(C)C=O.CN, Ea = 99.3 ± 0.6 kcal/mol  (loss of methylamine)

* * *

Reactions of C[C@H]1C=C[C@H](P)N(CS)C1
* CC1C=CC(P)[NH+](C[S-])C1, Ea = 30.0 ± 0.7 kcal/mol  ([1,3] hydrogen shift)

* * *

Reactions of CCCCC/C=N/CO
* C=O.CCCCCC=N, Ea = 46.5 ± 0.6 kcal/mol  (loss of formaldehyde)
* C=CCC.C=CNCO, Ea = 57.7 ± 0.7 kcal/mol
* CCCC/C=C/NCO, Ea = 71.5 ± 0.6 kcal/mol  ([1,3] hydrogen shift)

* * *

Reactions of O=C/C=C\C=C/C(F)F
* FC(F)C1C=CC=CO1, Ea = 23.0 ± 0.6 kcal/mol  (ring closure (ring of 6))
* O=C=C/C=C\CC(F)F, Ea = 33.6 ± 0.6 kcal/mol  ([1,5] hydrogen shift)
* O/C=C\C=C=CC(F)F, Ea = 37.7 ± 0.6 kcal/mol  ([1,5] hydrogen shift)
* O=CC/C=C\C=C(F)F, Ea = 45.6 ± 0.6 kcal/mol  ([1,5] hydrogen shift)
* O=C1CC=CC1C(F)F, Ea = 50.8 ± 2.1 kcal/mol
* O=CC(F)/C=C\C=C\F, Ea = 71.5 ± 0.6 kcal/mol  ([1,5] shift of a group)